Lowest calculated barriers found (gas phase, no zero-point energy; reactants and products apart; closed-shell steps only)

reaction, barrier, reaction energy (kcal/mol)
BOC1=CBOC(C)C1>>BOC1=C[BH2-][O+]=C(C)C1,58.9 ± 0.7,38.0 ± 0.6
BOC1=CBOC(C)C1>>B=O.CC1CC=CBO1,64.1 ± 0.6,-1.9 ± 0.6
BOC1=CBOC(C)C1>>BOC1=CC(C)[OH+][BH-]=C1,68.5 ± 0.6,54.7 ± 0.6
BOC1=CBOC(C)C1>>B1CC2=[O+][BH2-]CC(C2)O1,80.4 ± 2.1,19.4 ± 0.6
BOC1=CBOC(C)C1>>BOC(=C)CBOC=C,83.7 ± 0.6,28.3 ± 0.6
BOC1=CBOC(C)C1>>BO.CC1C=C=CBO1,88.4 ± 0.6,57.5 ± 0.6
BOC1=CBOC(C)C1>>BO.CC1CC#CBO1,92.7 ± 0.6,61.2 ± 0.7
CCC1(C)CCC=C1CN>>C.CCC1=C(CN)C=CC1,78.0 ± 0.7,15.8 ± 0.7
CC(C)=C(Cl)C=C=CF>>C=C(C)/C(Cl)=C\C=C\F,26.8 ± 0.6,-16.4 ± 0.6
CC(C)=C(Cl)C=C=CF>>CC1(C)C(Cl)=C/C1=C/F,35.3 ± 0.6,-9.0 ± 0.6
CC(C)=C(Cl)C=C=CF>>CC(C)/C(Cl)=C\C#CF,55.7 ± 0.6,13.0 ± 0.6
CC(C)=C(Cl)C=C=CF>>C#C/C=C(/Cl)C(C)(C)F,72.3 ± 0.6,-3.4 ± 0.6
C=C(C)CS.CPNC#CN>>CP[NH+]1[C-]=C(N)CC1(C)CS,27.8 ± 0.8,0.7 ± 0.8
C=C(C)CS.CPNC#CN>>CPNC(=C=N)C(C)(C)CS,28.8 ± 0.8,-33.9 ± 0.8
C=C(C)CS.CPNC#CN>>CPN=C=C(N)C(C)(C)CS,29.7 ± 0.8,-36.7 ± 0.8
C/C(Cl)=C\CF>>C=CC(=C)Cl.F,59.8 ± 0.5,9.7 ± 0.4
C/C(Cl)=C\CF>>C=CC(C)(F)Cl,62.6 ± 0.4,-3.6 ± 0.4
C/C(Cl)=C\CF>>C=C=CCF.Cl,71.8 ± 0.4,30.9 ± 0.4
C/C(Cl)=C\CF>>C=C=C(C)Cl.F,75.7 ± 0.4,23.9 ± 0.4
C#CO/C(C=C)=C(\O)C(C)O>>CC(O)C(O)=C=CCC=C=O,27.9 ± 0.5,-23.6 ± 0.4
C#CO/C(C=C)=C(\O)C(C)O>>C=CC1=C(C(C)O)OC(=C)O1,36.0 ± 0.5,-41.9 ± 0.5
C#CO/C(C=C)=C(\O)C(C)O>>C=C=C=C(O)C(C)O.C=C=O,53.7 ± 0.5,2.4 ± 0.4
C#CO/C(C=C)=C(\O)C(C)O>>C#COC(=C/CO)/C(O)=C\C,61.8 ± 0.5,4.0 ± 0.5
CC[C@H](C)[C@](F)(Br)OP>>CCC(C)C(=O)F.PBr,35.1 ± 0.7,-7.6 ± 0.6
CC[C@H](C)[C@](F)(Br)OP>>Br.CC/C(C)=C(\F)OP,35.6 ± 0.7,24.1 ± 0.7
CC[C@H](C)[C@](F)(Br)OP>>CC[C@@H](Br)[C@](C)(F)OP,68.2 ± 0.7,-1.6 ± 0.6
C[C@]1(N)O[C@H]2C[C@H]21>>C/C(N)=C/CC=O,26.8 ± 0.5,-29.9 ± 0.5
C[C@]1(N)O[C@H]2C[C@H]21>>C1=CC1.CC(N)=O,59.1 ± 0.5,14.1 ± 0.5